Calculated reactions (gas phase, no zero-point energy; machine-learned potential)

**O=C1N[C@H](CCl)[C@H]1O**
- N=C=O.O/C=C/CCl: Ea = 48.6 ± 0.6 kcal/mol  (retro-[2+2] cycloaddition)
- [O-][C@H]1C(O)=[NH+][C@@H]1CCl: Ea = 51.7 ± 0.6 kcal/mol  ([1,4] hydrogen shift)
- [O-]C(=C/O)/[NH+]=C\CCl: Ea = 56.6 ± 2.1 kcal/mol  (ring opening)
- OC1=N[C@H](CCl)[C@H]1O: Ea = 64.3 ± 0.6 kcal/mol  ([1,3] hydrogen shift)
- N=CCCl.O=C=CO: Ea = 66.6 ± 0.6 kcal/mol  (retro-[2+2] cycloaddition)
- C=C1NC(=O)C1O.Cl: Ea = 70.5 ± 0.6 kcal/mol  (loss of hydrogen chloride)
- O/C=C(/O)N/C=C/Cl: Ea = 74.3 ± 0.6 kcal/mol
- NC(CCl)C(O)=C=O: Ea = 80.7 ± 0.6 kcal/mol